Easiest reactions found, calculated (gas phase, no zero-point energy; products apart; from a machine-learned potential, ±1.5 kJ/mol)

Start: CCC(O)=C=C=COC

| product | barrier (kJ/mol) | reaction energy (kJ/mol) |
|---|---|---|
| CCC(=O)C#CCOC | 195 | -54 |
| C#C/C=C(\O)CC.C=O | 196 | -9 |
| CCC(=O)C=C=COC | 211 | -72 |
| COCC#CC1(O)CC1 | 324 | 36 |